Partners for O=C(O)C/C=C\CCl: lowest calculated barriers found (electronic energies, gas phase; relative to separate molecules; ±0.7 kcal/mol)

- dimethylborane → C[B-]1(C)OC(=[OH+])CC1CCCl (barrier 1 kcal/mol, reaction energy -40 kcal/mol)
- hydrogen chloride → OC(O)(Cl)C/C=C\CCl (barrier 23 kcal/mol, reaction energy +4 kcal/mol)
- 1-methoxybutadiene → CO/C=C/[C@@H](C)[C@@H](/C=C/C(=O)O)CCl (barrier 33 kcal/mol, reaction energy -23 kcal/mol)
- water → OC(O)(O)C/C=C\CCl (barrier 41 kcal/mol, reaction energy +1 kcal/mol)
- methanethiol → CSC(O)(O)C/C=C\CCl (barrier 42 kcal/mol, reaction energy +3 kcal/mol)